Lowest calculated barriers found (electronic energies, gas phase; reactants and products apart; closed-shell steps only)

Reactions of C[C@@H]1ON(C)[C@]1(N)CCN

| product | reaction energy (eV) | barrier (eV) | kind |
|---|---|---|---|
| C/N=C(/N)CCN.CC=O | -1.45 ± 0.03 | 2.02 ± 0.09 | retro-[2+2] cycloaddition |

---

Reactions of CC1(CCO)C=NCC1

| product | reaction energy (eV) | barrier (eV) | kind |
|---|---|---|---|
| C[C@@]12CCN[C@@H]1OCC2 | -0.37 ± 0.03 | 2.21 ± 0.03 |  |
| C=CO.CC1=CNCC1 | 1.13 ± 0.03 | 2.88 ± 0.03 |  |
| CC1=CN=CC1.CCO | 0.80 ± 0.03 | 3.35 ± 0.03 | loss of ethanol |
| CC1(CCO)C=[NH+][CH-]C1 | 1.66 ± 0.03 | 3.40 ± 0.03 | [1,2] hydrogen shift |
| CC1(CCO)[C]NCC1 | 1.42 ± 0.03 | 3.41 ± 0.03 | [1,2] hydrogen shift |
| C=O.CC1(C)C=NCC1 | 0.79 ± 0.03 | 4.10 ± 0.03 | loss of formaldehyde |

---

Reactions of O=C1CCC[C@@H]2C[C@H]12

| product | reaction energy (eV) | barrier (eV) | kind |
|---|---|---|---|
| OC1=C2CC2CCC1 | 1.35 ± 0.01 | 3.16 ± 0.01 | [1,3] hydrogen shift |
| C1=C2CCCC1CO2 | 1.84 ± 0.01 | 3.35 ± 0.09 | [1,3] shift of a group |
| O=C1C=CCCCC1 | -0.14 ± 0.01 | 3.43 ± 0.02 |  |
| O=C=CCCC1CC1 | 1.17 ± 0.01 | 3.85 ± 0.01 |  |

---

Reactions of C=CC(Cl)SC.C[SiH2]C(O)S

| product | reaction energy (eV) | barrier (eV) | kind |
|---|---|---|---|
| C[SiH2][C@@H](S)O[C@H](C)[C@@H](Cl)SC | -0.82 ± 0.03 | 2.16 ± 0.03 | addition |
| C[SiH2][C@@H](O)S[C@@H](C)[C@H](Cl)SC | -1.08 ± 0.03 | 2.26 ± 0.09 | addition |
| C[SiH2][C@@H](S)O[C@@H](C)[C@@H](Cl)SC | -0.73 ± 0.03 | 2.36 ± 0.03 | addition |
| C[SiH2][C@@H](S)OCC[C@@H](Cl)SC | -0.81 ± 0.03 | 2.39 ± 0.03 | addition |

---

Reactions of NC1CBCS1.O/C=N/CPS

| product | reaction energy (eV) | barrier (eV) | kind |
|---|---|---|---|
| NC1C[BH-](O/C=[NH+]/CPS)CS1 | -1.19 ± 0.04 | 1.45 ± 0.04 | addition |

---

Reactions of C=N/C(=C\C)C(C)(C)C

| product | reaction energy (eV) | barrier (eV) | kind |
|---|---|---|---|
| C=C/C(=N\C)C(C)(C)C | 0.07 ± 0.03 | 1.56 ± 0.03 | [1,5] hydrogen shift |
| C=C(C)C.CC=C=NC | 1.29 ± 0.03 | 2.88 ± 0.03 |  |
| CC(C)(C)C1=NCCC1 | -1.01 ± 0.03 | 3.17 ± 0.03 |  |
| C/C=C1\NCCC1(C)C | -0.74 ± 0.03 | 4.09 ± 0.03 |  |